Calculated reactions, lowest barriers found (gas phase, no zero-point energy; products apart; closed-shell steps only)

**C=CC(F)[SiH2]CCBr**

| product | barrier (kcal/mol) | reaction energy (kcal/mol) |
|---|---|---|
| C=CC[SiH](F)CCBr | 40 ± 1 | -58 ± 1 |
| F/C=C\C[SiH2]CCBr | 46 ± 1 | -5 ± 1 |
| C=C[C@H](F)[SiH2][C@@H](C)Br | 66 ± 1 | 0 ± 1 |
| C=C=C[SiH2]CCBr.F | 68 ± 1 | 16 ± 1 |
| C=C/C=[SiH]/CCBr.F | 72 ± 1 | 24 ± 1 |

**BC/C(C)=N/C**

| product | barrier (kcal/mol) | reaction energy (kcal/mol) |
|---|---|---|
| B/C=C(/C)NC | 36 ± 1 | -9 ± 1 |
| C[BH2-]CC#[N+]C | 45 ± 1 | 19 ± 1 |
| BCC(=C)N=C.[H][H] | 68 ± 1 | 37 ± 1 |

**CSC(C)(C)C(=O)F**

| product | barrier (kcal/mol) | reaction energy (kcal/mol) |
|---|---|---|
| C=S.CC(C)=C(O)F | 54 ± 1 | 49 ± 1 |
| C=C(C)SC.F.[C-]#[O+] | 75 ± 1 | 30 ± 1 |
| CC1(C)SCC1(O)F | 89 ± 1 | 13 ± 1 |
| CSC(C)(F)C(C)=O | 104 ± 1 | 13 ± 1 |

**CCN1C(S)COP1C#N**

| product | barrier (kcal/mol) | reaction energy (kcal/mol) |
|---|---|---|
| CC[NH+]1C([S-])COP1C#N | 36 ± 1 | 25 ± 1 |
| CCN1C2COP1C(=N)S2 | 51 ± 1 | -1 ± 1 |
| C/C=N/C(S)COP=C=N | 63 ± 1 | 48 ± 1 |
| CCN(C=S)P(C#N)OC | 77 ± 1 | 4 ± 1 |
| C=C.N#CP1NC(S)CO1 | 82 ± 1 | 23 ± 1 |
| CCNP(C#N)O/C=C/S | 85 ± 1 | 12 ± 1 |

**CC1(CN)N=CC=C1O**

| product | barrier (kcal/mol) | reaction energy (kcal/mol) |
|---|---|---|
| CC1=NC=CC1(O)CN | 35 ± 1 | 11 ± 1 |
| C=N.Cc1[nH]ccc1O | 49 ± 1 | 21 ± 1 |
| C=N.CC1=NCC=C1O | 50 ± 1 | 29 ± 1 |
| Cc1c(O)ccn1CN | 50 ± 1 | -1 ± 1 |
| CC1(CN)N=CCC1=O | 72 ± 1 | -3 ± 1 |

**C=c1cnn(C#CCl)/c1=C/C**

| product | barrier (kcal/mol) | reaction energy (kcal/mol) |
|---|---|---|
| C=Cc1c(C)cnn1C#CCl | 29 ± 1 | -18 ± 1 |

**CC(C=C=O)C(N)(N)Cl**

| product | barrier (kcal/mol) | reaction energy (kcal/mol) |
|---|---|---|
| CC(C=C=O)=C(N)N.Cl | 16 ± 1 | 17 ± 1 |
| C[C@H]1C=C(O)N[C@@]1(N)Cl | 45 ± 1 | -5 ± 1 |
| C[C@H]1CC(=O)N[C@@]1(N)Cl | 52 ± 1 | -33 ± 1 |
| C[C@H]1CC(=O)N[C@]1(N)Cl | 53 ± 1 | -32 ± 1 |
| NC(N)(Cl)[C@H]1C[C@H]1C=O | 69 ± 2 | 11 ± 1 |
| NC(N)(Cl)[C@H]1C[C@@H]1C=O | 72 ± 2 | 7 ± 1 |

**CC/C(=C\N(C)[SiH3])CN**

| product | barrier (kcal/mol) | reaction energy (kcal/mol) |
|---|---|---|
| C/C=C(/C=N/C)CN.[SiH4] | 57 ± 1 | 31 ± 1 |
| CCC([SiH3])(/C=N\C)CN | 59 ± 1 | 17 ± 1 |
| CCC([C]N(C)[SiH3])CN | 67 ± 1 | 39 ± 1 |
| CCC1(CN(C)[SiH3])CN1 | 79 ± 1 | 12 ± 1 |